Loss of hydrogen bromide, calculated (gas phase, no zero-point energy; products apart; closed-shell steps only; machine-learned potential, ±2 kJ/mol)

(reaction energy, barrier; kJ/mol)
C/C(=C\O)[C@@H]1C[C@@H]1Br>>Br.C=C/C=C(/C)C=O  -8  143
COCC(C=O)CBr>>Br.C=C(C=O)COC  66  237
CC(Br)(C=O)ON>>Br.C=C(C=O)ON  84  185
C/C(=N/O)OC(=O)Br>>Br.Cc1noc(=O)o1  -51  110
CC1(Br)N=NCN1>>Br.Cc1nnc[nH]1  -57  69
CC(C)(Br)OCN>>Br.C=C(C)OCN  87  141
C/C=C(C)\C(COC)=C(\C)Br>>Br.C=C=C(COC)/C(C)=C\C  130  274
C/C=C(\C)[C@@H](Br)[C@H](N)CC>>Br.C/C=C(C)/C=C(/N)CC  63  196
CSC[C@@H](Br)[C@H](C)O>>Br.CSC/C=C(/C)O  60  229
C[Si](C)(C)C(O)CBr>>Br.CC(=O)[Si](C)(C)C  42  204
C[C@@](F)(Br)[C@@H](C=O)CO>>Br.C=C(F)C(C=O)CO  93  207
CSC[C@@H](Br)[C@H](C)O>>Br.CS/C=C\C(C)O  90  243